[1,4] hydrogen shift: 10 computed examples (gas phase, no zero-point energy; closed-shell steps only)

reaction energy, barrier in kcal/mol
C=C1NCC(O)=C1N → CC1=[NH+]CC(O)=C1[NH-]: +25.9 ± 0.6, 52.1 ± 0.6
OC[CH+]c1ccc(Cl)cc1 → [OH+]=C/C=C1/C=CC(Cl)=CC1: +1.4 ± 0.7, 42.0 ± 0.7
O/C=[NH+]/[SiH2-] → O=CN[SiH3]: -52.0 ± 0.3, 28.6 ± 0.3
N/C=C1/CCS1 → N=C[C-]1CC[SH+]1: +51.4 ± 0.4, 55.9 ± 0.5
C=CNCO → C[CH-]/[NH+]=C/O: +38.2 ± 0.4, 76.4 ± 0.4
N=C(C(=O)C(O)O)C1CN1 → N/C(=C(\[O-])C(O)O)C1C=[NH+]1: +50.9 ± 2.1, 69.6 ± 2.1
O/C=C1\OC(F)=CS1 → [O-]/C=C1\[OH+]C(F)=CS1: +66.5 ± 0.6, 71.7 ± 0.6
C=CC(F)N(O)C=C → C=CC(F)/[N+]([O-])=C/C: -4.8 ± 0.6, 33.1 ± 0.6
C/C(OP)=C(\N)CO → C/C(=[O+]/[PH-])C(N)CO: +30.4 ± 0.6, 43.7 ± 0.6
C=C1C(CC)=C(OC)C1C → C=C1[C@H](C)/C(=[O+]/[CH2-])[C@H]1CC: +54.0 ± 0.4, 68.0 ± 0.4